Computed reactions, easiest found (gas phase, electronic energies; reactants and products apart; closed-shell steps only)

Start: C=C1C=C(C)C1C(C)C

| product | barrier (kcal/mol) | reaction energy (kcal/mol) | kind |
|---|---|---|---|
| C=C=C/C(C)=C/C(C)C | 40 ± 1 | 8 ± 1 | ring opening |
| CC1=C[C@@]2(C)C[C@@H](C)[C@@H]12 | 70 ± 2 | 5 ± 1 |  |

* * *

Start: O=C1C=C1C1(Br)CPC1

| product | barrier (kcal/mol) | reaction energy (kcal/mol) | kind |
|---|---|---|---|
| C#CC1(Br)CPC1.[C-]#[O+] | 41 ± 1 | -4 ± 1 | retro-[2+1] cycloaddition |
| OC1=CC1(Br)C1=CPC1 | 72 ± 1 | 18 ± 1 |  |

* * *

Start: N=C=NC1=C(O)C1N

| product | barrier (kcal/mol) | reaction energy (kcal/mol) | kind |
|---|---|---|---|
| N=C=N/C([C]O)=C\N | 18 ± 1 | -11 ± 1 | ring opening |
| N=C(N)/N=C1C=C\1O | 41 ± 1 | -18 ± 1 | [1,5] shift of a group |
| N=C/N=C1C(N)=C\1O | 60 ± 1 | -15 ± 1 | [1,5] hydrogen shift |

* * *

Start: CC1=NN1C.Cc1n[nH]oc1=O

| product | barrier (kcal/mol) | reaction energy (kcal/mol) | kind |
|---|---|---|---|
| C=C1N(C)N1C1(O)ONN=C1C | 35 ± 1 | 4 ± 1 | addition |

* * *

Start: C=CC=C=NC(C)N=C

| product | barrier (kcal/mol) | reaction energy (kcal/mol) | kind |
|---|---|---|---|
| C=CC(C#N)C/N=C/C | 18 ± 1 | -29 ± 1 | [3,3] sigmatropic shift |
| C=CCC#N.C=CN=C | 37 ± 1 | -1 ± 1 |  |
| C=N/C(C)=N/[C]/C=C\C | 55 ± 1 | 16 ± 1 | [1,6] hydrogen shift |
| C=CC[C]/N=C(/C)N=C | 60 ± 1 | 21 ± 1 | [1,4] hydrogen shift |

* * *

Start: C/C=C1/CC1=N

| product | barrier (kcal/mol) | reaction energy (kcal/mol) | kind |
|---|---|---|---|
| C=C1C(=N)C1C | 37 ± 1 | 2 ± 1 | [1,3] shift of a group |

* * *

Start: CC(O)/C(=C/CC=O)CCl

| product | barrier (kcal/mol) | reaction energy (kcal/mol) | kind |
|---|---|---|---|
| C[C@@H](O)[C@]1(CCl)CC=CO1 | 67 ± 1 | -7 ± 1 |  |
| CC=O.O=CC/C=C\CCl | 88 ± 1 | 16 ± 1 | loss of acetaldehyde |
| C.O=CC/C=C(/C=O)CCl | 90 ± 1 | 12 ± 1 | loss of methane |

* * *

Start: Cc1nn(C)sn(C)[nH]1

| product | barrier (kcal/mol) | reaction energy (kcal/mol) | kind |
|---|---|---|---|
| Cc1nn(C)[sH+]n(C)[n-]1 | 64 ± 1 | 43 ± 1 | hydrogen shift |
| C=C1NN(C)SN(C)N1 | 78 ± 1 | 26 ± 1 | [1,3] hydrogen shift |

* * *

Start: C=CON(C)O

| product | barrier (kcal/mol) | reaction energy (kcal/mol) | kind |
|---|---|---|---|
| C=NO.CC=O | 24 ± 1 | -28 ± 1 | loss of acetaldehyde |
| CC=O.CN=O | 26 ± 1 | -15 ± 1 | loss of acetaldehyde |

* * *

Start: C=C=C(C=C)NC=C

| product | barrier (kcal/mol) | reaction energy (kcal/mol) | kind |
|---|---|---|---|
| C=CC#CCCC=N | 37 ± 1 | -7 ± 1 | [3,3] sigmatropic shift |
| C=CN=C(C=C)C=C | 53 ± 1 | -15 ± 1 | [1,3] hydrogen shift |
| C=C=N.C=CC#CC | 65 ± 1 | 21 ± 1 |  |
| C=C1CC=N/C1=C\C | 66 ± 1 | -38 ± 1 |  |

* * *

Start: CC1=NOCS1.OCCN=C=S

| product | barrier (kcal/mol) | reaction energy (kcal/mol) | kind |
|---|---|---|---|
| CC1(C(=S)/N=C/CO)NOCS1 | 51 ± 1 | 9 ± 1 | addition |

* * *

Start: CN[C@@](C)(COC)[C@@H](C)CF

| product | barrier (kcal/mol) | reaction energy (kcal/mol) | kind |
|---|---|---|---|
| C=C(C)C(C)(COC)NC.F | 64 ± 1 | 12 ± 1 | loss of hydrogen fluoride |
| C.C=O.CN/C(C)=C(\C)CF | 96 ± 1 | 25 ± 1 |  |
| C.C/N=C(/COC)C(C)CF | 103 ± 2 | 16 ± 1 | loss of methane |
| C/N=C(\C)COC.CCCF | 105 ± 1 | 16 ± 1 |  |